Calculated relative energies of isomers, kcal/mol (electronic energies, gas phase; best shapes found)

| isomer | energy |
|---|---|
| CC(C)=CC=O | 0 |
| C=C(C)CC=O | 4 ± 1 |
| C=C(C)/C=C/O | 8 ± 1 |
| CC1=CC(O)C1 | 20 ± 1 |

| isomer | energy |
|---|---|
| C=C1N=C(C=O)CS1 | 0 |
| CC1=NC(=C=O)CS1 | 3 ± 1 |
| C=C1NC(=C=O)CS1 | 22 ± 1 |
| C=C=NC(=C=O)CS | 38 ± 1 |
| C=C(C#[O+])/N=C(/C)[S-] | 43 ± 1 |
| CC1[N-]C(=C=O)C=[S+]1 | 44 ± 2 |
| CC12N=C(CS1)C2=O | 78 ± 1 |

| isomer | energy |
|---|---|
| CC1=C(F)CCC1Br | 0 |
| CC1=C(F)CC(Br)C1 | 3 ± 1 |
| C[C@]12C[C@H](Br)[C@H]1[C@H]2F | 34 ± 1 |
| C[C@]12C[C@@H](Br)[C@H]1[C@H]2F | 34 ± 1 |

| isomer | energy |
|---|---|
| N=NC(F)CC(=O)O | 0 |
| N/N=C(\F)C=C(O)O | 1 ± 1 |
| NN1[C@H](F)[C@H]1C(=O)O | 20 ± 1 |
| NN1C(=C(O)O)C1F | 54 ± 1 |